Isomers by computed energy, kJ/mol (electronic energies, gas phase; best shapes found; machine-learned potential)

isomer,energy
CC(=S)C(=O)C=C=O,0
C=C(S)C(=O)C=C=O,15 ± 2
CC(=S)C(O)=C=C=O,78 ± 2
C=C(S)C(=O)C#CO,161 ± 3
CC(=S)C(=O)C#CO,164 ± 2

isomer,energy
CC1(C(N)=O)OC1=S,0
C[C@@]1([C@@H]2NO2)SC1=O,228 ± 2
C[C@]1([C@@H]2NO2)OC1=S,297 ± 2

isomer,energy
CC#CC(C)=C(C)C,0
C=C(C#CC)C(C)C,11 ± 1
CC#C[C@]1(C)C[C@@H]1C,42 ± 1
CC#C[C@]1(C)C[C@H]1C,47 ± 1
C=C=C=C(C)C(C)C,55 ± 1

isomer,energy
CC/C(=C/O)CNC=O,0
CC/C(C=O)=C/NCO,42 ± 3
CCC1(C=O)CNCO1,56 ± 3
C=NCC(O)(C=O)CC,79 ± 3